Calculated barriers (gas phase, no zero-point energy; closed-shell steps only; from a machine-learned potential)

reactant: COC(CCC([CH3:1])=[O:2])(OC)SC
product: COC(CCC(=[CH2:1])[OH:2])(OC)SC
bonds: broken C1–H3; formed O2–H3
barrier: 294 ± 4 kJ/mol

reactant: COC(C[CH2:1]C(C)=[O:2])(OC)SC
product: COC(C/[CH:1]=C(/C)[OH:2])(OC)SC
bonds: broken C1–H3; formed O2–H3
barrier: 311 ± 4 kJ/mol

reactant: CO[C:1](CCC(C)=O)([O:2]C)[S:3][CH3:4]
product: CO[C:1](CCC(C)=O)=[S:3].C[O:2][CH3:4]
bonds: broken C1–O2, S3–C4; formed O2–C4
barrier: 329 ± 4 kJ/mol

reactant: COC(C[CH2:1][C:2](=O)[CH3:3])(OC)SC
product: COC(C[CH:1]=[C:2]=O)(OC)SC.[CH4:3]
bonds: broken C1–H4, C2–C3; formed C3–H4
barrier: 364 ± 4 kJ/mol

reactant: COC(C[CH2:1][C:2](=O)[CH3:3])(OC)SC
product: COC(C[CH3:1])(OC)SC.O=[C:2]=[CH2:3]
bonds: broken C1–C2, C3–H4; formed C1–H4
barrier: 386 ± 4 kJ/mol

---

reactant: COC[C:1](OC)([O:2][CH3:3])[Cl:4]
product: COC[C:1](OC)=[O:2].[CH3:3][Cl:4]
bonds: broken C1–Cl4, O2–C3; formed C3–Cl4
barrier: 268 ± 3 kJ/mol

reactant: COC[C:1](Cl)([O:2][CH3:3])[O:4]C
product: COC[C:1](Cl)=[O:2].C[O:4][CH3:3]
bonds: broken C1–O4, O2–C3; formed C3–O4
barrier: 291 ± 3 kJ/mol

reactant: CO[C:1](Cl)([O:2]C)[CH2:3]OC
product: CO/[C:1](Cl)=[CH:3]/OC.C[OH:2]
bonds: broken C1–O2, C3–H4; formed O2–H4
barrier: 352 ± 3 kJ/mol

reactant: COC(Cl)(OC)[CH2:1][O:2][CH3:3]
product: COC(Cl)(OC)[CH:1]=[O:2].[CH4:3]
bonds: broken C1–H4, O2–C3; formed C3–H4
barrier: 388 ± 9 kJ/mol

---

reactant: COC(C[CH2:2][C:3]#N)(OC)[CH2:1]O
product: COC1(OC)C[CH2:2][CH:1]1O.N#[CH:3]
bonds: broken C1–H4, C2–C3; formed C1–C2, C3–H4
barrier: 468 ± 9 kJ/mol